Isomers by computed energy, kJ/mol (gas phase, electronic energies; best shapes found; ±3 kJ/mol)

CC1CCC(N=C=O)=C1F < CC1=C(F)/C(=N\C=O)CC1 < C[C@H]1CCC2=NC(=O)[C@]21F < C[C@H]1[C@H]2C/C(=N/C=O)[C@@]12F
0, 42, 131, 198